Computed barriers and reaction energies (gas phase, electronic energies; products apart; closed-shell steps only)

C[O:1][S:2][CH:3](P)[OH:4]>>C[OH+:1][S-:2].P[CH:3]=[O:4]
broken S2-C3, O4-H5; formed O1-H5
barrier 164 ± 2 kJ/mol   ΔE = 218 ± 2 kJ/mol

CO[S:1][CH:2](O)[PH2:3]>>CO[SH:1].O[CH:2]=[PH:3]
broken S1-C2, P3-H4; formed S1-H4
barrier 193 ± 2 kJ/mol   ΔE = 89 ± 2 kJ/mol

COS[CH:1]([OH:2])[PH2:3]>>COS[CH:1]=[PH:3].[OH2:2]
broken C1-O2, P3-H4; formed O2-H4
barrier 206 ± 2 kJ/mol   ΔE = 32 ± 2 kJ/mol

C[O:1][S:2][CH:3](O)[PH2:4]>>C[O:1][CH:3](O)[S:2][PH2:4]
broken O1-S2, C3-P4; formed O1-C3, S2-P4
barrier 217 ± 2 kJ/mol   ΔE = -103 ± 2 kJ/mol

CO[S:1][CH:2](P)[OH:3]>>CO[SH:1].P[CH:2]=[O:3]
broken S1-C2, O3-H4; formed S1-H4
barrier 219 ± 2 kJ/mol   ΔE = 80 ± 2 kJ/mol

C[O:1][S:2][CH:3](O)P>>C[OH:1].O[C:3](P)=[S:2]
broken O1-S2, C3-H4; formed O1-H4
barrier 231 ± 2 kJ/mol   ΔE = -37 ± 2 kJ/mol

C[C@:1]1(N)[CH2:2]N[C@H:3]1[CH2:4][Cl:5]>>C/[C:1](N)=[CH:2]\N[CH:3]=[CH2:4].[ClH:5]
broken C1-C3, C2-H6, C4-Cl5; formed Cl5-H6
barrier 209 ± 2 kJ/mol   ΔE = 45 ± 2 kJ/mol

C[C@]1(N)CN[C@H:1]1[CH2:2][Cl:3]>>CC1(N)CN[C:1]1=[CH2:2].[ClH:3]
broken C1-H4, C2-Cl3; formed Cl3-H4
barrier 269 ± 2 kJ/mol   ΔE = 60 ± 2 kJ/mol

C[C@]1(N)C[NH:1][C@H:2]1[CH2:3]Cl>>CC(N)(C[NH2:1])/[CH:2]=[CH:3]/Cl
broken N1-C2, C3-H4; formed N1-H4
barrier 282 ± 2 kJ/mol   ΔE = -26 ± 2 kJ/mol

ClC[C@@H]1NC[C@:2]1([CH3:1])[NH2:3]>>ClCC1NC[C:2]1=[CH2:1].[NH3:3]
broken C1-H4, C2-N3; formed N3-H4
barrier 315 ± 2 kJ/mol   ΔE = 87 ± 2 kJ/mol

C[C@:1]1([NH2:2])C[NH:3][C@H:4]1CCl>>C[C-:1](C/[N:3]=[CH:4]/CCl)[NH3+:2]
broken C1-C4, N3-H5; formed N2-H5
barrier 323 ± 3 kJ/mol   ΔE = 225 ± 2 kJ/mol

CS[C@H:1]1[CH2:2][C:3](=S)[C@H:4]1C>>CS/[CH:1]=[CH:4]\C.S=[C:3]=[CH2:2]
broken C1-C2, C3-C4
barrier 169 ± 2 kJ/mol   ΔE = 104 ± 2 kJ/mol

CS[C@H:1]1[CH2:2][C:3](=S)[C@H:4]1C>>CS[CH:1]=[CH2:2].C[CH:4]=[C:3]=S
broken C1-C4, C2-C3
barrier 190 ± 2 kJ/mol   ΔE = 104 ± 2 kJ/mol

CS[C@H]1CC(=[S:1])[C@H:2]1C>>CSC1CC([SH:1])=[C:2]1C
broken C2-H3; formed S1-H3
barrier 211 ± 2 kJ/mol   ΔE = 11 ± 2 kJ/mol

CS[C@@H]1[C@H](C)C(=[S:2])[CH2:1]1>>CS[C@@H]1[C@H](C)C([SH:2])=[CH:1]1
broken C1-H3; formed S2-H3
barrier 238 ± 2 kJ/mol   ΔE = 26 ± 2 kJ/mol

CS[C@H]1C[C:1](=S)[C@H:2]1[CH3:3]>>CSC(C[CH:1]=S)[CH:2]=[CH2:3]
broken C1-C2, C3-H4; formed C1-H4
barrier 277 ± 2 kJ/mol   ΔE = 11 ± 2 kJ/mol

NCC[C@H]([C@H](N)C[OH:3])[C:2]#[CH:1]>>NCC[C@@H]1[C@H](N)C[O:3][CH:1]=[CH:2]1
broken O3-H4; formed C1-O3, C2-H4
barrier 332 ± 3 kJ/mol   ΔE = -105 ± 3 kJ/mol

C/C(C#[N:1])=C(\C=O)[SH:2]>>CC(=C=[NH:1])C(C=O)=[S:2]
broken S2-H3; formed N1-H3
barrier 160 ± 2 kJ/mol   ΔE = 71 ± 2 kJ/mol

F[C@:2]1(N=[CH2:1])CCCC[C@H:3]1[OH:4]>>F/[C:2](CCCC[CH:3]=[O:4])=N\[CH3:1]
broken C2-C3, O4-H5; formed C1-H5
barrier 226 ± 3 kJ/mol   ΔE = 43 ± 3 kJ/mol

C=N[C@@:1]1([F:2])CCCC[C@H:3]1O>>C=N[C:1]1=[C:3](O)CCCC1.[FH:2]
broken C1-F2, C3-H4; formed F2-H4
barrier 239 ± 3 kJ/mol   ΔE = 42 ± 3 kJ/mol

O[C@@H]1CC[CH2:4][CH2:3][C@:2]1(F)N=[CH2:1]>>OC(CC[CH:4]=[CH2:3])/[C:2](F)=N/[CH3:1]
broken C2-C3, C4-H5; formed C1-H5
barrier 335 ± 9 kJ/mol   ΔE = 89 ± 3 kJ/mol

O[C@H:4]1[C@@:2](F)(N=[CH2:1])CCC[CH2:3]1>>O/[CH:4]=[CH:3]/CCC/[C:2](F)=N/[CH3:1]
broken C2-C4, C3-H5; formed C1-H5
barrier 378 ± 3 kJ/mol   ΔE = 79 ± 3 kJ/mol

C=[N:1][C@@:2]1(F)CCCC[C@H:3]1[OH:4]>>C=[NH:1].F[CH:2]1CCCC[C:3]1=[O:4]
broken N1-C2, C3-H5, O4-H6; formed N1-H6, C2-H5
barrier 389 ± 3 kJ/mol   ΔE = 84 ± 3 kJ/mol

CO[C:1]1(SC)[CH2:2][CH2:3]1>>CO[CH:1](SC)[CH:2]=[CH2:3]
broken C1-C3, C2-H4; formed C1-H4
barrier 286 ± 2 kJ/mol   ΔE = -13 ± 2 kJ/mol

CS[C:3]1([O:2][CH3:1])C[CH2:4]1>>CS[C:3](C[CH2:4][CH3:1])=[O:2]
broken C1-O2, C3-C4; formed C1-C4
barrier 303 ± 9 kJ/mol   ΔE = -165 ± 2 kJ/mol

C[S:4][C:3]1([O:2][CH3:1])CC1>>C1C[C:3]1=[O:2].C[S:4][CH3:1]
broken C1-O2, C3-S4; formed C1-S4
barrier 314 ± 2 kJ/mol   ΔE = 78 ± 2 kJ/mol

CO[C:1]1(S[CH3:2])C[CH2:3]1>>CO[C:1]1(C[CH3:3])S[CH2:2]1
broken C1-C3, C2-H4; formed C1-C2, C3-H4
barrier 316 ± 9 kJ/mol   ΔE = -52 ± 2 kJ/mol

CO[C:1]1([S:2]C)C[CH2:3]1>>CO[C:1]1=[CH:3]C1.C[SH:2]
broken C1-S2, C3-H4; formed S2-H4
barrier 340 ± 2 kJ/mol   ΔE = 208 ± 2 kJ/mol

CC1(C)C[O:1][CH2:2][CH2:3]C1=O>>CC(C)(C[OH:1])C(=O)[CH:3]=[CH2:2]
broken O1-C2, C3-H4; formed O1-H4
barrier 289 ± 2 kJ/mol   ΔE = 56 ± 2 kJ/mol

C[C:1]1([CH3:2])COCC[C:3]1=O>>C[C:1](COCC[CH:3]=O)=[CH2:2]
broken C1-C3, C2-H4; formed C3-H4
barrier 362 ± 2 kJ/mol   ΔE = 114 ± 2 kJ/mol

CC1(C)CO[CH2:1][CH2:2][C:3]1=O>>CC1(C)CO[CH:1]([CH3:2])[C:3]1=O
broken C1-H4, C2-C3; formed C1-C3, C2-H4
barrier 420 ± 2 kJ/mol   ΔE = -2 ± 2 kJ/mol

CC1([CH3:1])C[O:2][CH2:3]CC1=O>>CC1(C[OH:2])C(=O)C[CH2:3][CH2:1]1
broken C1-H4, O2-C3; formed C1-C3, O2-H4
barrier 450 ± 8 kJ/mol   ΔE = -22 ± 2 kJ/mol

SCC(=[CH2:1])[O:2][NH:3][CH3:4]>>SCC([CH3:1])=[O:2].[NH:3]=[CH2:4]
broken O2-N3, C4-H5; formed C1-H5
barrier 112 ± 2 kJ/mol   ΔE = -126 ± 2 kJ/mol

CNO[C:2](C[SH:3])=[CH2:1]>>CNO[C:2]1([CH3:1])C[S:3]1
broken S3-H4; formed C1-H4, C2-S3
barrier 179 ± 2 kJ/mol   ΔE = -15 ± 2 kJ/mol

C=C[C@@H]1C[C@H]([SH:1])[N:2](OO)C1>>C=CC1CC([S-:1])[NH+:2](OO)C1
broken S1-H3; formed N2-H3
barrier 133 ± 3 kJ/mol   ΔE = 77 ± 3 kJ/mol

OON1C[C@H]([CH:2]=[CH2:1])C[C@@H]1[SH:3]>>OON1C[C@H]2C[C@@H]1[S:3][C@H:2]2[CH3:1]
broken S3-H4; formed C1-H4, C2-S3
barrier 233 ± 9 kJ/mol   ΔE = -68 ± 3 kJ/mol

C[CH:2](C#[CH:1])[CH2:3]C#[C:4]OP>>C[CH:2]=C=[CH:1][C:4](=C=[CH2:3])OP
broken C2-C3; formed C1-C4
barrier 144 ± 3 kJ/mol   ΔE = -46 ± 3 kJ/mol

C#CC(C)C[C:1]#CO[PH2:2]>>C#CC(C)C/[CH:1]=[C-]/[O+]=[PH:2]
broken P2-H3; formed C1-H3
barrier 195 ± 3 kJ/mol   ΔE = 107 ± 9 kJ/mol

C#C[CH:1]([CH3:2])[CH2:3]C#[C:4]OP>>C#C[CH:1]=[CH2:2].PO[CH:4]=C=[CH2:3]
broken C1-C3, C2-H5; formed C4-H5
barrier 243 ± 3 kJ/mol   ΔE = 73 ± 3 kJ/mol

C/C([N:3](C)[CH2:2][CH3:1])=[C:4](\F)Cl>>C/C(=[N:3]\C)[CH:4](F)Cl.[CH2:1]=[CH2:2]
broken C1-H5, C2-N3; formed C4-H5
barrier 225 ± 3 kJ/mol   ΔE = 46 ± 3 kJ/mol

C/C([N:3](C)[CH2:2][CH3:1])=[C:4](\F)Cl>>C/C(=[N:3]/C)[CH:4](F)Cl.[CH2:1]=[CH2:2]
broken C1-H5, C2-N3; formed C4-H5
barrier 247 ± 3 kJ/mol   ΔE = 57 ± 3 kJ/mol

CC[N:1](C)/C(=C(/F)Cl)[CH3:2]>>CC[NH+:1](C)C([C-](F)Cl)=[CH2:2]
broken C2-H3; formed N1-H3
barrier 279 ± 3 kJ/mol   ΔE = 209 ± 3 kJ/mol

CCN(C)/[C:1]([CH3:2])=[C:3](/F)Cl>>CCN(C)[C:1][C:3](F)(Cl)[CH3:2]
broken C1-C2; formed C2-C3
barrier 303 ± 3 kJ/mol   ΔE = 90 ± 3 kJ/mol

C/C([N:2](C)[CH2:1]C)=[C:3](\F)Cl>>C/C(=[N:2]\C)[C:3](F)(Cl)[CH2:1]C
broken C1-N2; formed C1-C3
barrier 321 ± 3 kJ/mol   ΔE = -82 ± 3 kJ/mol

CC[N:1](/C(C)=[C:3](/F)Cl)[CH3:2]>>CC/[N:1]=C(\C)[C:3](F)(Cl)[CH3:2]
broken N1-C2; formed C2-C3
barrier 321 ± 3 kJ/mol   ΔE = -90 ± 3 kJ/mol